Isomers, calculated energies in kcal/mol (electronic energies, gas phase; best shapes found; machine-learned potential)

| isomer | energy |
|---|---|
| CC(=C=S)C[SiH](C)O | 0.0 |
| C[SiH2]O/C=C(/C)C=S | 11.7 ± 0.6 |
| C[SiH2]C(O)C(C)=C=S | 48.1 ± 0.6 |
| C[SiH2]C1OC(S)=C1C | 55.1 ± 0.6 |

| isomer | energy |
|---|---|
| CC1(C)CCC=N1 | 0.0 |
| C=C1CCCNC1 | 11.0 ± 0.5 |
| CC12CCCN1C2 | 19.2 ± 0.5 |
| C=NCC1(C)CC1 | 32.1 ± 0.5 |
| [CH2-][N+]1=C(C)CCC1 | 37.9 ± 0.5 |
| CC12[CH-][NH+]1CCC2 | 68.4 ± 0.5 |

| isomer | energy |
|---|---|
| C/C=C1\C=C(Cl)C(=C=O)C1C | 0.0 |
| C=CC(=C/C)/C=C(/Cl)C=C=O | 17.7 ± 0.8 |
| C/C=C(C)/C=C\C(Cl)=C=C=O | 32.5 ± 0.8 |
| CC1=C(/C=C(/Cl)C=C=O)C1C | 42.5 ± 0.8 |
| C[C@H]1/C(=C/C(Cl)=C=C=O)[C@H]1C | 46.3 ± 0.8 |
| CC(=C=O)/C(Cl)=C\C1=CC1C | 49.1 ± 0.8 |

| isomer | energy |
|---|---|
| C[C@H]1C=C2CNS[C@@]2(C)N1 | 0.0 |
| C=C/C=C1/CNSC1(C)N | 6.1 ± 0.7 |
| CC1=[NH+]C(C)=C(CN[S-])C1 | 36.2 ± 0.8 |

| isomer | energy |
|---|---|
| N[C@H]1CP2CN[C@H]1O2 | 0.0 |
| NC12COP(CN1)C2 | 3.1 ± 0.6 |
| N=C1COP(CN)C1 | 12.0 ± 0.6 |
| NCP1CC(N)=CO1 | 14.1 ± 0.6 |
| CP(CN)OC=C=N | 45.2 ± 0.6 |
| NC1=CO[PH]2(CN2)C1 | 45.6 ± 0.6 |

| isomer | energy |
|---|---|
| O=C(Cl)C(=O)C(=O)SOCO | 0.0 |
| O=C(Cl)C1OSOCOC1=O | 0.4 ± 0.8 |
| O=C=C(OSOCO)C(=O)Cl | 20.9 ± 0.8 |
| O=C1OC(Cl)=C1OSOCO | 43.7 ± 0.8 |

| isomer | energy |
|---|---|
| C=C(O)C(=O)C(C)O | 0.0 |
| C[C@H]1O[C@@](C)(O)C1=O | 8.1 ± 0.3 |
| C=C(O)[C@]1(O)O[C@H]1C | 20.1 ± 0.3 |
| CC1[OH+]CC(O)=C1[O-] | 65.4 ± 0.3 |

| isomer | energy |
|---|---|
| OCc1ccoc1 | 0.0 |
| C#CC(C=O)CO | 31.2 ± 0.3 |
| C#C/C(=C/O)CO | 33.5 ± 0.3 |
| OCC1=C=COC1 | 63.0 ± 0.3 |
| OCC1C=C=CO1 | 68.9 ± 0.3 |

| isomer | energy |
|---|---|
| CC1(C)SCCC1N=O | 0.0 |
| CSC(C)(C)C1=NOC1 | 12.5 ± 0.6 |
| C=C(N=O)C(C)(C)SC | 19.0 ± 0.6 |
| C=[S+]C(C)(C)C(=C)[N-]O | 58.1 ± 2.1 |

| isomer | energy |
|---|---|
| CC(=O)OCC(N)=O | 0.0 |
| CC(=O)NC(=O)CO | 4.8 ± 0.6 |
| CC1(O)NC(=O)CO1 | 8.1 ± 0.6 |
| CC(=O)OCC(=N)O | 11.6 ± 0.6 |
| CC1(O)OCC(=N)O1 | 20.2 ± 0.6 |
| CC(=O)O/C=C(\N)O | 25.6 ± 0.6 |
| C=C(O)OCC(N)=O | 26.2 ± 0.6 |
| C=C1OCC(N)(O)O1 | 33.8 ± 0.6 |
| CC1(O)OC=C(N)O1 | 34.0 ± 0.6 |